Isomers by computed energy, kJ/mol (gas phase, electronic energies; best shapes found; from a machine-learned potential)

| isomer | energy |
|---|---|
| COc1c[nH]c(O)c1 | 0 |
| COC1=CC(O)N=C1 | 37 ± 2 |
| C=C(/C=N\C=O)OC | 56 ± 2 |
| COC1=CN=CC1O | 74 ± 2 |
| CO/C(C=N)=C/C=O | 78 ± 2 |
| COc1ccn(O)c1 | 160 ± 2 |

---

| isomer | energy |
|---|---|
| O=C1CCC=CC1Cl | 0 |
| OC1=C(Cl)C=CCC1 | 16 ± 2 |
| OC1=CCC=CC1Cl | 25 ± 2 |
| O[C@@]12CC=C[C@@H]1[C@@H]2Cl | 104 ± 2 |
| C=C/C=C\C(Cl)C=O | 104 ± 2 |
| O=C=CC/C=C\CCl | 110 ± 2 |
| C=C[C@@H]1OC(=C)[C@@H]1Cl | 170 ± 2 |

---

| isomer | energy |
|---|---|
| CN1CC=CC=NC1 | 0 |
| CN1CCC=C=NC1 | 94 ± 2 |
| CN1C=CC[C]NC1 | 139 ± 2 |
| CN1CC=C[C]NC1 | 146 ± 2 |
| CN1CNC2=CC2C1 | 176 ± 2 |
| C=NC1=CC1CNC | 200 ± 2 |

---

| isomer | energy |
|---|---|
| C=CNC(C=C)C(C)C | 0 |
| C=C1[C@H](C(C)C)N[C@@H]1C | 8 ± 3 |
| CC(C)[C@@H]1N2[C@H](C)[C@]12C | 55 ± 3 |

---

| isomer | energy |
|---|---|
| C/C(C(N)=O)=C(/NO)C(=O)Br | 0 |
| CC(/C(=N/O)C(=O)Br)=C(\N)O | 25 ± 3 |
| C/C(C(=N)O)=C(\NO)C(=O)Br | 75 ± 3 |
| CC(/C(=[NH+]/[O-])C(=O)Br)=C(\N)O | 100 ± 3 |
| C/C(=C(\N)O)C(N=O)C(=O)Br | 118 ± 3 |

---

| isomer | energy |
|---|---|
| CC(C)C(C)OB(O)O | 0 |
| CCC(C)(C)OB(O)O | 17 ± 3 |
| CC(C)(C)COB(O)O | 17 ± 3 |
| CC(C)(CO)CB(O)O | 130 ± 3 |

---

| isomer | energy |
|---|---|
| CCC1=C(C(C)=O)PS1 | 0 |
| CCC(=S)C1=[PH]2OC12C | 64 ± 3 |
| CCC(=S)C(=P)C(C)=O | 89 ± 3 |
| C=C1OP/C1=C(/S)CC | 105 ± 3 |
| CCC(=S)C1P=[O+][C-]1C | 213 ± 3 |

---

| isomer | energy |
|---|---|
| C/C=C/O[SiH](C)F | 0 |
| C/C=C/OC[SiH2]F | 218 ± 2 |
| C/C=C/O[SiH2]CF | 283 ± 2 |
| CC/C=[O+]/[SiH-]CF | 469 ± 9 |

---

| isomer | energy |
|---|---|
| C=C=C/N=C1\N=C(F)CCO1 | 0 |
| C=C=C=NC(=O)NC(F)C=C | 28 ± 3 |
| C=C=C=NC1=NC(F)CCO1 | 51 ± 3 |
| C=C=C=N/C(O)=N/C(F)C=C | 102 ± 3 |

---

| isomer | energy |
|---|---|
| CC1=CC(C)CC(C)=N1 | 0 |
| CC1=NC(C)(C)CC=C1 | 4 ± 3 |
| CC1=CC=CC(C)(C)N1 | 8 ± 3 |
| C=C1C=CCC(C)(C)N1 | 17 ± 3 |
| C=C/C=C(/C)N=C(C)C | 76 ± 3 |
| C=CC/C(C)=N\C(=C)C | 105 ± 3 |